Reactions found by calculation (electronic energies, gas phase; products in contact; from a machine-learned potential)

N[C@@H]1CC[Si@@:3](S)([OH:4])[C@H:2]1C#[CH:1]>>NC(CC[Si:3](S)=[O:4])[CH:2]=C=[CH2:1]
broken C2–Si3, O4–H5; formed C1–H5
ΔE = 27.8 ± 0.7 kcal/mol, barrier 37.3 ± 0.7 kcal/mol

C#C[C@H:1]1[C@H](N)CC[Si@:2]1(O)[SH:3]>>C#C[CH2:1]C(N)CC[Si:2](O)=[S:3]
broken C1–Si2, S3–H4; formed C1–H4
ΔE = 14.6 ± 0.7 kcal/mol, barrier 50.4 ± 0.7 kcal/mol

C#C[C@H]1[C@H](N)CC[Si@]1([OH:1])[SH:2]>>C#C[C@H]1[C@H](N)CC[Si@]1([O-:1])[SH2+:2]
broken O1–H3; formed S2–H3
ΔE = 48.6 ± 0.7 kcal/mol, barrier 56.5 ± 0.7 kcal/mol

O[Si@]1(S)CC[C@@H:3]([NH2:4])[C@@H:2]1C#[CH:1]>>O[Si](S)(CC[CH:3]=[NH:4])[CH:2]=C=[CH2:1]
broken C2–C3, N4–H5; formed C1–H5
ΔE = 9.6 ± 0.7 kcal/mol, barrier 57.8 ± 0.7 kcal/mol

C#C[C@H]1[C@H](N)C[CH2:1][Si@@:2]1(S)[OH:3]>>C#C[C@@H]([C@H](N)C[CH3:1])[Si:2](S)=[O:3]
broken C1–Si2, O3–H4; formed C1–H4
ΔE = 34.0 ± 0.7 kcal/mol, barrier 67.5 ± 0.7 kcal/mol

C#C[C@H:1]1[C@H](N)CC[Si@@:2]1(S)[OH:3]>>C#C[CH2:1]C(N)CC[Si:2](S)=[O:3]
broken C1–Si2, O3–H4; formed C1–H4
ΔE = 33.3 ± 0.7 kcal/mol, barrier 70.1 ± 0.7 kcal/mol

---

C[C@](N)(C[C@H]1[CH2:2][O:3]1)[O-:1]>>C[C@]1(N)C[C@H]([O-:3])[CH2:2][O:1]1
broken C2–O3; formed O1–C2
ΔE = -16.8 ± 0.6 kcal/mol, barrier 19.0 ± 0.6 kcal/mol

C[C@](N)(C[C@H:2]1CO1)[O-:1]>>CC(N)(C[C-:2]1CO1)[OH:1]
broken C2–H3; formed O1–H3
ΔE = 23.2 ± 0.6 kcal/mol, barrier 26.2 ± 0.6 kcal/mol

C[C@@:2](N)([O-])[CH2:1][C@H:3]1C[O:4]1>>C([CH:3]=[CH2:1])[O-:4].C[C:2](N)=O
broken C1–C2, C3–O4
ΔE = -11.9 ± 0.6 kcal/mol, barrier 27.8 ± 0.6 kcal/mol

C[C@](N)([CH2:1][C@H:3]1C[O:4]1)[O-:2]>>CC(N)(/[CH:1]=[CH:3]/C[O-:4])[OH:2]
broken C1–H5, C3–O4; formed O2–H5
ΔE = -2.7 ± 0.6 kcal/mol, barrier 41.3 ± 0.6 kcal/mol

---

O=C[C:1]12C(=S)CC1=C[CH2:2]2>>O=C[C:1]1=C(C=[CH2:2])CC1=S
broken C1–C2
ΔE = -41.7 ± 0.6 kcal/mol, barrier 17.9 ± 0.6 kcal/mol

O=C[C:1]12CC=C1C[C:2]2=S>>[O-]/C=[C:1]1\CC=C1C[C:2]#[S+]
broken C1–C2
ΔE = 17.3 ± 2.1 kcal/mol, barrier 22.7 ± 0.6 kcal/mol

O=CC12[CH2:1]C=[C:2]1C[C:3]2=[S:4]>>O=C[C@]12[CH:1]=C[C@:2]13C[C@:3]23[SH:4]
broken C1–H5; formed C2–C3, S4–H5
ΔE = 21.6 ± 0.6 kcal/mol, barrier 35.0 ± 0.7 kcal/mol

O=CC12CC=C1[CH2:1]C2=[S:2]>>O=CC12CC=C1[CH:1]=C2[SH:2]
broken C1–H3; formed S2–H3
ΔE = 7.7 ± 0.6 kcal/mol, barrier 41.5 ± 0.6 kcal/mol

S=C1C[C:4]2=C[CH2:3]C12[CH:2]=[O:1]>>S=C1C[C@:4]23C=[CH:3][C@]12[C@H:2]3[OH:1]
broken C3–H5; formed O1–H5, C2–C4
ΔE = 12.2 ± 0.7 kcal/mol, barrier 54.3 ± 0.8 kcal/mol